Easiest reactions found, calculated (electronic energies, gas phase; products apart; machine-learned potential, ±0.03 eV)

{
  "reactant": "O=C(CO)N1CC=C1Cl",
  "reactions_ev": [
    {
      "product": "C=C/C(Cl)=N/C(=O)CO",
      "reaction_energy": -0.65,
      "barrier": 1.5,
      "type": "ring opening"
    },
    {
      "product": "C=C/C(Cl)=N\\C(=O)CO",
      "reaction_energy": -0.61,
      "barrier": 1.73,
      "type": "ring opening"
    },
    {
      "product": "[O-]/C(=C\\O)[N+]1=C(Cl)CC1",
      "reaction_energy": 1.2,
      "barrier": 2.9,
      "type": "[1,5] hydrogen shift"
    },
    {
      "product": "O/C=C(/O)N1CC=C1Cl",
      "reaction_energy": 1.06,
      "barrier": 3.1,
      "type": "[1,3] hydrogen shift"
    },
    {
      "product": "OC[C@]1(O)N2C=C[C@]21Cl",
      "reaction_energy": 1.76,
      "barrier": 3.13
    },
    {
      "product": "ClC1=CC=N1.O=CCO",
      "reaction_energy": 2.83,
      "barrier": 3.71
    },
    {
      "product": "O=C1CO[C@H]2CN1[C@@H]2Cl",
      "reaction_energy": 0.35,
      "barrier": 3.85
    }
  ]
}

* * *

{
  "reactant": "Cc1sn(C)n(C)oc1Cl",
  "reactions_ev": [
    {
      "product": "C/N=N\\C.CC(=S)C(=O)Cl",
      "reaction_energy": -1.12,
      "barrier": 0.22,
      "type": "retro-[4+2] cycloaddition"
    }
  ]
}

* * *

{
  "reactant": "CN1C=C(O)CNC1",
  "reactions_ev": [
    {
      "product": "C=C(O)/C=N/C.C=N",
      "reaction_energy": 0.85,
      "barrier": 2.29,
      "type": "retro-[4+2] cycloaddition"
    },
    {
      "product": "C=NC/C(O)=C\\NC",
      "reaction_energy": 0.7,
      "barrier": 2.69
    },
    {
      "product": "C=NCC(O)/C=N/C",
      "reaction_energy": 0.34,
      "barrier": 3.12
    },
    {
      "product": "CNCN(C)C=C=O",
      "reaction_energy": 0.89,
      "barrier": 4.05
    }
  ]
}